Addition: 25 computed examples (electronic energies, gas phase; relative to separate molecules; closed-shell steps only)

barrier in kJ/mol
- C/N=C/N1CO1.FC1C=N1 → C=N[C@H]([C@@H]1N[C@H]1F)N1CO1: 112 ± 3
- C=C(S)NCC.C=C([SiH3])C=S → C=C([SiH3])C(S)C/C(S)=N/CC: 43 ± 3
- C=C(C)N=O.OC[SiH](O)O → CC(C)=NO[Si](O)(O)CO: 184 ± 9
- CC([SiH3])NN.NC1=C=CC=N1 → C[C@H](NN)[SiH2][C@H]1C=CN=C1N: -5 ± 9
- CCN=C=S.[CH2-][S+](C)C → CCN([C-]=S)C[S+](C)C: 126 ± 3
- C/N=C/N1CO1.FC1C=N1 → CNC(N1CO1)N1C=C1F: 222 ± 3
- C=C(C)N1NO1.N[C@]1(F)N[C@H]1P → CC(C)(P[C@@H]1N[C@]1(N)F)N1NO1: 193 ± 4
- CON1NC(=O)O1.N=C1CCN1S → CON1NC(O)(NC2=CCN2S)O1: 178 ± 4
- C#CC.NOC(N)C1=NON1 → C/C=C/N1ON=C1C(N)ON: 150 ± 3
- CC(C=O)SCl.O=C=C(Cl)C=O → CC(SCl)C(=O)O/C=C(/Cl)[C]O: 270 ± 4
- C=COSO.SC1=COPC1 → C=COSO[C@H]1OPC[C@@H]1S: 189 ± 3
- CC(F)C1NN1.O=c1oc(=O)c(=O)os1 → C[C@H](F)[C@H]1NN1[C@]1(O)OSC(=O)OC1=O: 117 ± 5
- C#CC(=O)C=O.F/C(Cl)=C\S → O=CC(=O)/C=C/C(F)(Cl)C=S: 104 ± 3
- CPOC(O)F.N#CC1CP1O → CP(O[C@H](O)F)C(=N)[C@@H]1CP1O: 206 ± 4
- CC#CSCBr.CC1CCN=N1 → CC1=NN(/C(C)=C/SCBr)CC1: 139 ± 4
- CC#CC1C=C1.CC1C=CC1=S → CC#C[C@H]1C[C@@H]1[C@@H]1C=C(C)C1=S: 97 ± 4
- CC1C=C(N)S1.O=CC=C=S → C[C@H]1SC(=N)[C@@H]1S/C=C\C=O: 92 ± 3
- CC1=C(Br)CP1.CCC(C)ON → CC[C@H](C)ON[C@]1(Br)CP[C@H]1C: 225 ± 4
- C=COSO.SC1=COPC1 → OSOCCC1OPC=C1S: 151 ± 3
- O=C(O)C1=NC1.SCSCBr → OC(O)=C1CN1SCSCBr: 160 ± 3
- COCC(=O)F.N=C(O)CCO → COC[C@](O)(F)[C@@H](O)CC(=N)O: 358 ± 4
- CC(C#N)CBr.O=C1[C@H]2S[C@@]12Cl → C[C@@H](CBr)C(=N)OC1=C2S[C@@]12Cl: 157 ± 4
- C=C=C1CC1=C.O=c1[nH][nH]nc1Cl → C=C=C1CC1COc1n[nH]nc1Cl: 113 ± 4
- COCC(=O)F.N=C(O)CCO → COCC(O)(F)/N=C(\O)CCO: 121 ± 4
- C#CCCCl.O=C1CC(=O)S1 → C=C(CCCl)OC1=CC(=O)S1: 171 ± 3